Calculated reaction path (electronic energies, gas phase; ±2 kJ/mol)

CC(N)CCP(C)Br → C=CC(C)N.CPBr

21
reactant, positions in Å
C -1.57 1.44 1.35
C -0.62 1.04 0.23
N -0.78 1.97 -0.88
C -0.94 -0.37 -0.26
C 0.11 -0.92 -1.24
P 0.95 -2.38 -0.50
C 1.98 -1.53 0.75
Br 2.53 -2.71 -2.05
H -1.47 0.77 2.20
H -2.60 1.41 1.00
H -1.35 2.45 1.70
H 0.40 1.04 0.63
H -0.14 1.75 -1.63
H -0.56 2.91 -0.57
H -1.03 -1.03 0.61
H -1.92 -0.35 -0.73
H -0.34 -1.25 -2.18
H 0.87 -0.17 -1.49
H 2.68 -2.24 1.18
H 1.32 -1.17 1.54
H 2.53 -0.69 0.32

21
transition state, 228 kJ/mol above the reactant
C -1.24 0.92 1.53
C -0.62 1.10 0.15
N -1.33 2.20 -0.53
C -0.78 -0.13 -0.70
C 0.20 -0.54 -1.68
P 0.74 -1.96 -0.55
C 1.80 -1.15 0.69
Br 2.52 -3.59 -1.12
H -0.74 0.14 2.09
H -2.29 0.66 1.43
H -1.18 1.85 2.10
H 0.45 1.31 0.26
H -0.90 2.38 -1.43
H -1.25 3.05 0.02
H -0.52 -1.90 0.17
H -1.80 -0.47 -0.83
H -0.15 -0.94 -2.62
H 1.05 0.12 -1.80
H 2.08 -1.93 1.40
H 1.31 -0.33 1.21
H 2.71 -0.82 0.19

21
product, +107 kJ/mol relative to the reactant
C -0.96 0.50 1.46
C -0.83 1.28 0.15
N -1.86 2.32 0.15
C -1.06 0.39 -1.03
C -0.19 0.23 -2.03
P 1.31 -2.46 -0.68
C 2.25 -1.25 0.33
Br 1.95 -4.35 0.35
H -0.21 -0.29 1.51
H -1.95 0.06 1.53
H -0.81 1.16 2.31
H 0.19 1.69 0.08
H -1.77 2.90 -0.68
H -1.75 2.93 0.95
H 0.09 -2.35 0.01
H -2.02 -0.12 -1.05
H -0.41 -0.42 -2.87
H 0.76 0.75 -2.04
H 2.12 -1.41 1.40
H 1.91 -0.26 0.06
H 3.31 -1.34 0.09

Bond lengths, start to saddle to product (Å; atoms in order): C4–H15 1.10, 1.99, 3.15; C5–P6 1.84, 1.89, 3.37; P6–H15 2.64, 1.45, 1.41